Lowest calculated barriers found (electronic energies, gas phase; closed-shell steps only; from a machine-learned potential)

reaction, barrier, reaction energy (kcal/mol)
C=C(C)c1ccno1>>C=C(C)C(=O)C=C=N  61.8 ± 0.6  -1.7 ± 0.6
C=C(C)c1ccno1>>CC1=C2ON=CC2C1  65.8 ± 0.6  +48.2 ± 0.6
C=C(C)c1ccno1>>c1cc(C2CC2)on1  84.4 ± 2.1  +9.5 ± 0.6
CC#CN1ONOC1Cl>>CC#C[N-]C(Cl)O[NH+]=O  6.7 ± 0.6  +4.5 ± 2.1